Isomers, calculated energies in kcal/mol (gas phase, no zero-point energy; best shapes found; ±0.6 kcal/mol)

| isomer | energy |
|---|---|
| C=C(C=N)/C(C)=N/C | 0.0 |
| CN/C(C)=C1/C=NC1 | 13.0 |
| C/N=C(\C)C1=CNC1 | 15.9 |